Computed reactions, easiest found (electronic energies, gas phase; products apart; closed-shell steps only; from a machine-learned potential)

product, barrier, reaction energy (kJ/mol)

# CCN(C)N(C)N
CCNC.CN=N	211 ± 2	-11 ± 2

# CN(C)NSC(O)CO
CN(C)NS/C=C/O.O	320 ± 3	58 ± 3
C=C(O)SNN(C)C.O	331 ± 3	69 ± 3
CC(=O)SNN(C)C.O	333 ± 3	-38 ± 3

# N#CC1=C(C2CS2)C1
C=[S+][CH-]C1=C(C#N)C1	188 ± 2	105 ± 3
N#CC1=CC/1=C\CS	211 ± 2	49 ± 2
C=C(S)C1=C(C#N)C1	258 ± 9	-3 ± 2